Lowest calculated barriers found (gas phase, no zero-point energy; reactants and products apart)

Reactions of CCC(=C=CN)C(C)=O

| product | barrier (kcal/mol) | reaction energy (kcal/mol) |
|---|---|---|
| CCc1cc(N)oc1C | 45.5 ± 0.6 | -27.0 ± 0.6 |
| CCC1=C(C=N)C1(C)O | 46.1 ± 0.6 | 25.2 ± 0.6 |
| C=C([O-])/C(=C/C=[NH2+])CC | 50.5 ± 0.7 | 25.9 ± 2.1 |
| CC/C(=C\C=N)C(C)=O | 52.1 ± 0.6 | -15.5 ± 0.6 |
| CC/C(=C/C=N)C(C)=O | 53.1 ± 0.6 | -12.7 ± 0.6 |
| C=C(O)C(=C=CN)CC | 70.5 ± 0.6 | 10.8 ± 0.6 |

Reactions of CS(=O)(=O)OCF.[SiH4]

| product | barrier (kcal/mol) | reaction energy (kcal/mol) |
|---|---|---|
| C[SH](=O)(O[SiH3])OCF | 44.7 ± 0.6 | 24.2 ± 0.6 |
| C[SH](=O)=O.FCO[SiH3] | 60.3 ± 0.6 | -16.0 ± 0.6 |
| COS(C)(=O)=O.F[SiH3] | 61.0 ± 0.6 | -45.0 ± 0.6 |
| CS(=O)(O)([SiH3])OCF | 76.3 ± 0.6 | 53.5 ± 0.6 |
| O=S(=O)(C[SiH3])OCF.[H][H] | 77.8 ± 0.6 | 5.4 ± 0.6 |